Lowest calculated barriers found (electronic energies, gas phase; reactants and products apart; closed-shell steps only; ±2 kJ/mol)

**C[C@H]1C[C@@](C)(N)ON1**
* CC(=N)CC(C)NO, activation energy 222 kJ/mol   ΔE = +35 kJ/mol
* C=C(N)CC(C)NO, activation energy 233 kJ/mol   ΔE = +55 kJ/mol
* C=CCC(C)(N)ON, activation energy 301 kJ/mol   ΔE = +68 kJ/mol
* C=C1CC(C)NO1.N, activation energy 321 kJ/mol   ΔE = +93 kJ/mol

**C/C=C(\C)C1=CCCC1OC**
* CO[C@H]1CC[C@H]2C1=C(C)[C@@H]2C, activation energy 204 kJ/mol   ΔE = +81 kJ/mol

**C/C(F)=C(/O)Cl.C=C=N/C=C\N**
* C/C(=N/C=C\N)C(C)(F)C(=O)Cl, activation energy 42 kJ/mol   ΔE = -209 kJ/mol
* C=C1N[C@H](C=N)[C@@](C)(F)[C@]1(O)Cl, activation energy 119 kJ/mol   ΔE = -202 kJ/mol